Isomers by computed energy, kcal/mol (gas phase, no zero-point energy; best shapes found)

CC(=O)/C=C(/C)C(=O)O < C=C(O)/C=C(/C)C(=O)O < C=C1C=C(C)C(O)(O)O1 < Cc1cc(CO)oc1O < C=C1C[C@@]2(C)O[C@@]2(O)O1
0.0, 4.9 ± 0.4, 10.7 ± 0.4, 17.7 ± 0.4, 31.7 ± 0.4

C[C@@]1(N)C[C@@H](F)CO1 < C/C(N)=C/C(F)CO < C[C@@H](N)[C@H]1OC[C@@H]1F
0.0, 9.4 ± 0.6, 24.8 ± 0.6

COC(O)(O)C=C=O < COC(O)=C=C(O)O < COC(O)(O)C#CO
0.0, 23.4 ± 0.3, 34.9 ± 0.3

CC(=O)OC(BN)NCC=N < CC(=O)/N=C\CNC(O)BN < C[C@@]1(O)N=CCN[C@H](BN)O1 < CC(O)(O)/N=C\C/N=C/BN
0.0, 7.9 ± 0.8, 11.8 ± 0.8, 15.7 ± 0.8

C=C1[C]NCO1 < C=[NH+]C1=C([O-])C1 < C1NC2=C(C2)O1
0.0, 26.2 ± 0.4, 40.0 ± 0.4

C/N=C/C(C)(Br)CCl < C/N=C/C(C)(Cl)CBr < CCC(Cl)(Br)/C=N/C
0.0, 0.4 ± 0.6, 3.0 ± 0.6

C=CC1=C=CNC(C)=C1 < C#CC(=C=C)/C=C(/C)N < C#CC1=C(C)C1C(=C)N
0.0, 17.9 ± 0.6, 33.0 ± 0.6

CC[C@@H]1C[C@H](C)O[C@@H]1N < CCCCC(C)OC=N < CC[C@@H](C=N)C[C@H](C)O
0.0, 7.3 ± 0.6, 9.9 ± 0.6

CC(C)=[O+][B-](F)(F)F < CC(CF)OB(F)F < CC1C[O+]1[B-](F)(F)F
0.0, 18.9 ± 0.6, 26.9 ± 0.6

O=C(F)[C@@H]1C[C@@H]1CCl < C[C@@H]1C=CO[C@@]1(F)Cl ≈ FC1=CCC(Cl)CO1 < F[C@@]1(Cl)OC[C@H]2C[C@H]21 < FCC1C=C(Cl)OC1
0.0, 6.5 ± 0.6, 6.5 ± 0.6, 12.0 ± 0.6, 15.8 ± 0.6